Computed reactions, easiest found (gas phase, electronic energies; products apart; closed-shell steps only; machine-learned potential)

Start: O=CC(/C=C\C(=O)O)C1CCC1
- O=C[C@@]1(C2CCC2)C[C@@H]1C(=O)O: barrier 66.2 ± 0.5 kcal/mol, energy change 3.5 ± 0.5 kcal/mol
- O=C(O)/C=C\C(=C/O)C1CCC1: barrier 69.5 ± 0.5 kcal/mol, energy change 5.3 ± 0.5 kcal/mol  ([1,3] hydrogen shift)
- O=C(O)/C=C\C(=C\O)C1CCC1: barrier 73.6 ± 0.5 kcal/mol, energy change 7.1 ± 0.5 kcal/mol  ([1,3] hydrogen shift)
- C=C(CC)C(C=O)/C=C\C(=O)O: barrier 82.5 ± 2.1 kcal/mol, energy change -5.2 ± 0.5 kcal/mol

* * *

Start: CC(=O)/C=C\C(Br)C=O
- CC1=C[C@@H]([C@H](Br)C=O)O1: barrier 55.1 ± 0.6 kcal/mol, energy change 23.6 ± 0.6 kcal/mol  (ring closure (ring of 4))

* * *

Start: N#CC/C=C/CC=O
- N#C/C=C\[C@@H]1C[C@@H]1O: barrier 53.5 ± 0.6 kcal/mol, energy change 13.6 ± 0.6 kcal/mol
- [NH+]#CC/C=C/C=C\[O-]: barrier 62.7 ± 0.6 kcal/mol, energy change 61.5 ± 0.6 kcal/mol  ([1,6] hydrogen shift)
- C#CCC#N.C=CO: barrier 74.0 ± 0.6 kcal/mol, energy change 47.5 ± 0.6 kcal/mol
- C=C=CCC#N.C=O: barrier 92.7 ± 0.6 kcal/mol, energy change 42.5 ± 0.6 kcal/mol  (loss of formaldehyde)

* * *

Start: C=CC(C=O)[N+](=O)[O-]
- O=C/C=C/CON=O: barrier 38.7 ± 0.6 kcal/mol, energy change -4.4 ± 0.6 kcal/mol  ([2,3] sigmatropic shift)
- O=C/C=C\CON=O: barrier 39.8 ± 0.6 kcal/mol, energy change -2.8 ± 0.6 kcal/mol  ([2,3] sigmatropic shift)
- C=C[CH-][N+](=O)O.[C-]#[O+]: barrier 40.3 ± 0.6 kcal/mol, energy change 2.9 ± 0.6 kcal/mol  (loss of carbon monoxide)
- C=C/C=[N+](/[O-])OC=O: barrier 47.6 ± 0.6 kcal/mol, energy change 2.7 ± 0.6 kcal/mol  ([1,3] shift of a group)
- C=CC(C=O)ON=O: barrier 57.2 ± 0.6 kcal/mol, energy change 0.9 ± 0.6 kcal/mol  ([1,2] shift of a group)
- C=C/C(C=O)=[N+](\[O-])O: barrier 57.3 ± 0.6 kcal/mol, energy change -1.7 ± 0.6 kcal/mol  ([1,3] hydrogen shift)

* * *

Start: CC(=O)/C=C/[C@@H](C=O)[C@H]1CO1
- CC(=O)/C=C/C(C=O)=C\CO: barrier 57.0 ± 0.4 kcal/mol, energy change -17.5 ± 0.4 kcal/mol
- CC(=O)/C=C/C(C=O)CC=O: barrier 60.6 ± 2.1 kcal/mol, energy change -23.4 ± 0.4 kcal/mol
- CC(=O)/C=C/C(C=O)C(C)=O: barrier 63.5 ± 2.0 kcal/mol, energy change -27.1 ± 0.4 kcal/mol
- C/C(O)=C/[C@H]1[C@@H](C=O)[C@]12CO2: barrier 70.5 ± 0.5 kcal/mol, energy change 19.6 ± 0.4 kcal/mol
- C/C(O)=C/[C@H]1C(=O)[C@H]1[C@H]1CO1: barrier 76.9 ± 0.6 kcal/mol, energy change 26.1 ± 0.4 kcal/mol

* * *

Start: CC(=O)C(C=O)/C=C\F
- C[C@@]1(C=O)C=C[C@H](F)O1: barrier 55.1 ± 0.7 kcal/mol, energy change -7.0 ± 0.6 kcal/mol

* * *

Start: Cc1ccc(/C=C/C(C=O)[N+](=O)[O-])cc1
- Cc1ccc(C(/C=C\C=O)ON=O)cc1: barrier 35.0 ± 1.1 kcal/mol, energy change 0.8 ± 1.1 kcal/mol  ([2,3] sigmatropic shift)
- Cc1ccc(/C=C/[CH-][N+](=O)O)cc1.[C-]#[O+]: barrier 40.0 ± 1.1 kcal/mol, energy change 2.2 ± 1.1 kcal/mol  (loss of carbon monoxide)
- Cc1ccc(/C=C/C=[N+](/[O-])OC=O)cc1: barrier 48.6 ± 1.1 kcal/mol, energy change 1.8 ± 1.1 kcal/mol  ([1,3] shift of a group)
- Cc1ccc(/C=C/C(C=O)ON=O)cc1: barrier 54.7 ± 1.1 kcal/mol, energy change 0.6 ± 1.1 kcal/mol  ([1,2] shift of a group)
- Cc1ccc(C=C=CC=O)cc1.O=NO: barrier 58.6 ± 1.1 kcal/mol, energy change 21.4 ± 1.1 kcal/mol
- Cc1ccc(/C=C/O/[N+]([O-])=C\C=O)cc1: barrier 80.3 ± 1.2 kcal/mol, energy change 19.0 ± 1.1 kcal/mol  ([1,3] shift of a group)

* * *

Start: C=CC(C=O)CC(C)=O
- C=CC1=COC(C)(O)C1: barrier 40.8 ± 0.4 kcal/mol, energy change -1.5 ± 0.4 kcal/mol
- C=C[C@@H]1CC(=C)O[C@@H]1O: barrier 48.5 ± 0.4 kcal/mol, energy change 5.1 ± 0.4 kcal/mol
- CC1(O)CC=C(C=O)C1: barrier 51.0 ± 0.4 kcal/mol, energy change -8.6 ± 0.4 kcal/mol
- C=C(C)OC/C=C/C=O: barrier 52.5 ± 0.4 kcal/mol, energy change 19.6 ± 0.4 kcal/mol  ([3,3] sigmatropic shift)
- C=C1CC(C=O)CCO1: barrier 63.6 ± 0.4 kcal/mol, energy change 2.8 ± 0.4 kcal/mol
- C#C.CC(=O)C/C=C\O: barrier 76.6 ± 0.4 kcal/mol, energy change 44.2 ± 0.4 kcal/mol  (loss of acetylene)